Lowest calculated barriers found (electronic energies, gas phase; products apart, ions in contact; machine-learned potential)

**O=C1N[C@@H](OC(F)(F)F)[C@H]1O**

| product | barrier (kcal/mol) | reaction energy (kcal/mol) | kind |
|---|---|---|---|
| O=C1[NH+]=CC1O.[O-]C(F)(F)F | 38.8 ± 0.8 | 38.5 ± 0.8 | dissociation |
| N=C=O.O/C=C\OC(F)(F)F | 49.4 ± 0.8 | 9.3 ± 0.8 | retro-[2+2] cycloaddition |
| OC(F)(F)F.[CH]NC(=O)C=O | 53.8 ± 0.8 | 56.4 ± 0.8 |  |
| OC1=N[C@@H](OC(F)(F)F)[C@H]1O | 65.3 ± 0.8 | 15.9 ± 0.8 | [1,3] hydrogen shift |
| O=C=NC(CO)OC(F)(F)F | 103.9 ± 0.8 | -7.6 ± 0.8 |  |

---

**O=C1N[C@@H](c2ccc(Cl)cc2)[C@@H]1Cl**

| product | barrier (kcal/mol) | reaction energy (kcal/mol) | kind |
|---|---|---|---|
| N=Cc1ccc(Cl)cc1.O=C=CCl | 53.3 ± 0.9 | 39.7 ± 0.9 | retro-[2+2] cycloaddition |
| O=CN1[C@@H](Cl)[C@@H]1c1ccc(Cl)cc1 | 98.0 ± 2.2 | 20.1 ± 0.9 |  |

---

**C=CC[C@@H]1C(=O)N[C@H]1CCl**

| product | barrier (kcal/mol) | reaction energy (kcal/mol) | kind |
|---|---|---|---|
| C=CC/C=C/CCl.N=C=O | 51.7 ± 0.7 | 12.3 ± 0.7 | retro-[2+2] cycloaddition |
| C=CC[C@@H]1C(O)=N[C@H]1CCl | 65.0 ± 0.7 | 15.3 ± 0.7 | [1,3] hydrogen shift |
| C=CCC=C=O.N=CCCl | 70.3 ± 0.7 | 39.5 ± 0.7 | retro-[2+2] cycloaddition |
| C[C@H]1C[C@@H]2C(=O)N1[C@H]2CCl | 81.4 ± 0.7 | 15.3 ± 0.7 |  |
| C=CCCC(=N)CCl.[C-]#[O+] | 86.4 ± 2.1 | 12.0 ± 0.7 | loss of carbon monoxide |

---

**C[Si](C)(C)[C@@H]1NC(=O)[C@H]1[C@H]1CO1**

| product | barrier (kcal/mol) | reaction energy (kcal/mol) | kind |
|---|---|---|---|
| C[Si](C)(C)/C=C/C1CO1.N=C=O | 49.2 ± 0.8 | 6.9 ± 0.8 | retro-[2+2] cycloaddition |
| C[Si](C)(C)[C@@H]1N=C(O)[C@H]1[C@H]1CO1 | 63.0 ± 0.8 | 15.6 ± 0.8 | [1,3] hydrogen shift |
| C[Si](C)(C)[C@H](N)C(=C=O)[C@H]1CO1 | 79.9 ± 0.8 | 18.6 ± 0.8 |  |